Computed reactions and barriers (electronic energies, gas phase; products apart)

reactant: C[C@@H:1]1[C@H](S)C[NH:4][O:3][O:2]1
product: C[C:1](C(S)C[NH2+:4][O-:3])=[O:2]
bonds: broken C1–H5, O2–O3; formed N4–H5
reaction energy: -36.7 ± 0.6 kcal/mol
barrier: 17.8 ± 0.6 kcal/mol

reactant: C[C@@H:1]1[C@H]([SH:5])C[NH:4][O:3][O:2]1
product: C[C:1](C(C[NH2+:4][OH:3])[S-:5])=[O:2]
bonds: broken C1–H6, O2–O3, S5–H7; formed O3–H7, N4–H6
reaction energy: -41.0 ± 0.6 kcal/mol
barrier: 17.9 ± 0.6 kcal/mol

reactant: C[C@@H]1[C@H](S)C[NH:3][O:2][O:1]1
product: CC1C(S)C[NH+:3]([O-:2])[O:1]1
bonds: broken O1–O2; formed O1–N3
reaction energy: -10.9 ± 0.6 kcal/mol
barrier: 18.5 ± 2.1 kcal/mol

reactant: C(#[CH:1])[NH:2][SiH:3]1CC1
product: C(=[CH:1][SiH:3]1CC1)=[NH:2]
bonds: broken N2–Si3; formed C1–Si3
reaction energy: -8.0 ± 0.4 kcal/mol
barrier: 42.4 ± 0.5 kcal/mol

reactant: C(#[CH:1])[NH:2][SiH]1CC1
product: C(=[CH2:1])=[N:2][SiH]1CC1
bonds: broken N2–H3; formed C1–H3
reaction energy: -16.8 ± 0.4 kcal/mol
barrier: 73.0 ± 0.5 kcal/mol

reactant: Br/N=C/[C@H]1C[C@H:3]([OH:4])[CH2:2]C1=[CH2:1]
product: Br/N=C/C(C[CH:3]=[O:4])C([CH3:1])=[CH2:2]
bonds: broken C2–C3, O4–H5; formed C1–H5
reaction energy: 7.0 ± 0.7 kcal/mol
barrier: 51.1 ± 0.7 kcal/mol

reactant: O[C@H]1C[C@H](/[CH:3]=[N:4]/Br)C(=[CH2:1])[CH2:2]1
product: O[C@H]1C[C@H]2C(=[CH:2]1)[CH2:1][N:4](Br)[CH2:3]2
bonds: broken C2–H5; formed C1–N4, C3–H5
reaction energy: 1.9 ± 0.7 kcal/mol
barrier: 68.1 ± 0.7 kcal/mol

reactant: C=C1[C@@H](/C=N/Br)C[C@H:2]([OH:3])[CH2:1]1
product: C=C1C(/C=N/Br)C[CH:2]=[CH:1]1.[OH2:3]
bonds: broken C1–H4, C2–O3; formed O3–H4
reaction energy: 8.7 ± 0.7 kcal/mol
barrier: 68.5 ± 0.7 kcal/mol

reactant: C[C@H:1]1[C@@H:2]([OH:3])[C@H:4]1[OH:5]
product: C/[CH:1]=[CH:2]\[CH:4]=[O:5].[OH2:3]
bonds: broken C1–C4, C2–O3, O5–H6; formed O3–H6
reaction energy: -9.6 ± 0.2 kcal/mol
barrier: 52.1 ± 0.4 kcal/mol

reactant: C[C@H:1]1[C@@H:2](O)[C@H:3]1O
product: C[CH2:1]/[C:2](O)=[CH:3]/O
bonds: broken C1–C3, C2–H4; formed C1–H4
reaction energy: -16.6 ± 0.2 kcal/mol
barrier: 62.4 ± 0.2 kcal/mol